Computed barriers and reaction energies (electronic energies, gas phase; products apart; closed-shell steps only; from a machine-learned potential, ±3 kJ/mol)

C1CC(O[NH:3][CH2:2][F:1])OCS1>>C1CC(O[N:3]=[CH2:2])OCS1.[FH:1]
broken F1–C2, N3–H4; formed F1–H4
barrier 201 kJ/mol, ΔE = 37 kJ/mol

F[CH2:1][NH:2][O:3]C1CCSCO1>>C1CC([OH:3])OCS1.F[CH:1]=[NH:2]
broken C1–H4, N2–O3; formed O3–H4
barrier 276 kJ/mol, ΔE = -107 kJ/mol

FCNO[CH:1]1[CH2:2]CSC[O:3]1>>FCNO/[CH:1]=[CH:2]\CSC[OH:3]
broken C1–O3, C2–H4; formed O3–H4
barrier 345 kJ/mol, ΔE = 86 kJ/mol

FCNOC1OC[S:3][CH2:2][CH2:1]1>>FCNOC(OC[SH:3])[CH:1]=[CH2:2]
broken C1–H4, C2–S3; formed S3–H4
barrier 371 kJ/mol, ΔE = 90 kJ/mol